[1,3] hydrogen shift, calculated (gas phase, electronic energies; closed-shell steps only; ±2 kJ/mol)

reaction energy in kJ/mol
CN(C)/C(S)=C/N>>C[NH+](C)/C([S-])=C/N  46
COS/C(O)=C(\C)S>>CO[SH+]/C([O-])=C(\C)S  147
CCC=C=C(C=O)NC>>CC/C=C\C(C=O)=N\C  -22
C=C(C)NC(C)(C)CN>>CC(C)=NC(C)(C)CN  -12
N/C=C(/O)CS>>NCC(=O)CS  -42
CS(=O)CC(=O)O[O-]>>[CH2-][S+](O)CC(=O)O[O-]  149
CCC(=O)COC=S>>CC/C(O)=C\OC=S  52
F[C@@H]1CC=C(P)[C@H](Cl)N1>>F[C@@H]1CCC(=P)[C@H](Cl)N1  20
C=C1C=C(C)N1>>C=C1[CH-]C(=C)[NH2+]1  147
CC(=O)/C=C(\N)CP>>CC(O)=C=C(N)CP  151